Addition, calculated (gas phase, electronic energies; relative to separate molecules; closed-shell steps only; from a machine-learned potential)

(barrier, reaction energy; kJ/mol)
C=C=C1OOC1=C=O.PC=S → C=CC1=C(C(=O)SC=P)OO1: 21 ± 9, -300 ± 3
O=NC#CF.OC1NC=C1P → [O-]N=C=C(F)[C@@]1(P)C=[NH+][C@@H]1O: 54 ± 3, -94 ± 3
OC/C=C/CF.[C]1C=NCN1 → FC/C=C/COC1C=NCN1: 56 ± 3, -167 ± 3
O=C/C=C/F.Oc1cnoc1 → O=C1C=NO[C@@H]1[C@@H](O)/C=C/F: 68 ± 3, -43 ± 3
N#CCCP.O=C(S)C(=O)Cl → N=C(CCP)OC(=S)C(=O)Cl: 78 ± 3, 11 ± 3
C#CF.N/C(O)=C\N=O → NC(=O)C(/C=C/F)N=O: 105 ± 3, -264 ± 3
C=C(C)C=C=N.C=CCOC=S → C=C(C)[C@@H](C#N)[C@@H](C)COC=S: 110 ± 4, -189 ± 4
O=CON=S.OCCC=C=S → O=CONSOCCC=C=S: 124 ± 3, -84 ± 3
O=C/C=C/F.Oc1cnoc1 → OC(/C=C/F)Oc1cnoc1: 139 ± 3, -39 ± 3
CC(O)SCCl.O/C=C\NS → C[C@@H](O[C@@H](O)CNS)SCCl: 182 ± 3, -87 ± 3
N#CC1(S)CO1.OC1=CON1 → N=C(OC1=CON1)C1(S)CO1: 195 ± 3, -54 ± 3
FC=C1NN1.OCC1=CNC1 → FCC1(OCC2=CNC2)NN1: 211 ± 3, -150 ± 3
CC([SiH3])ON.CP(Br)C=C=O → CP(Br)CC(=O)CC([SiH3])ON: 282 ± 3, -95 ± 3
C=CONF.OC(P)CBr → OC(CBr)PCCONF: 310 ± 4, -112 ± 3
CCNCOC.FC1OC=C1Br → COCNCC[C@@H]1O[C@H](F)[C@H]1Br: 339 ± 4, -154 ± 4